Calculated barriers (electronic energies, gas phase; from a machine-learned potential, ±0.7 kcal/mol)

CC(C)(Cl)C([S:3][CH2:2][CH2:1]C)=[C:4]=O → CC(C)(Cl)C(=[S:3])[CH:4]=O.C[CH:1]=[CH2:2] (loss of propene): broken C1–H5, C2–S3; formed C4–H5; activation energy 52.9 kcal/mol

CCC[S:1][C:2](=[C:3]=O)[C:4](C)(Cl)[CH3:5] → CCC[S:1][C:3](=O)/[C:2](=[C:4](/C)Cl)[CH3:5] (rearrangement): broken S1–C2, C4–C5; formed S1–C3, C2–C5; activation energy 64.8 kcal/mol

CC(C)(Cl)[C:2](SCC[CH3:1])=[C:3]=O → CC(C)(Cl)[C:2]1([CH:3]=O)SCC[CH2:1]1 (rearrangement): broken C1–H4; formed C1–C2, C3–H4; activation energy 65.4 kcal/mol

* * *

C=[C:1]=C(C)C(SC)=C(C)[CH3:2] → C=[CH:1]/C(C)=C(/SC)C(C)=[CH2:2] ([1,5] hydrogen shift): broken C2–H3; formed C1–H3; activation energy 32.9 kcal/mol

CSC(C(C)=C=[CH2:1])=[C:2](C)C → CS/C(=C(/C)C#[CH:1])[CH:2](C)C ([1,5] hydrogen shift): broken C1–H3; formed C2–H3; activation energy 76.9 kcal/mol

* * *

CNC[C@@H:1]([Si@](N)(F)S)[CH2:2][Br:3] → CNC[C:1]([Si](N)(F)S)=[CH2:2].[BrH:3] (loss of hydrogen bromide): broken C1–H4, C2–Br3; formed Br3–H4; activation energy 52.6 kcal/mol

CN[CH2:1][C@@H:2]([Si@](N)(F)S)[CH2:3][Br:4] → CN[CH2:1][CH2:3][C@@H:2]([Si@](N)(F)S)[Br:4] (rearrangement): broken C1–C2, C3–Br4; formed C1–C3, C2–Br4; activation energy 62.3 kcal/mol

C[NH:1][CH2:2][C@H:3](CBr)[Si@](N)(F)S → C[N:1]=[CH2:2].N[Si](F)(S)[CH2:3]CBr (fragmentation): broken N1–H4, C2–C3; formed C3–H4; activation energy 101.3 kcal/mol